Computed reactant, transition state and product (electronic energies, gas phase; machine-learned potential, ±0.6 kcal/mol)

C=C=NC(=C=CC)CC → CCC#CC(C)CC#N ([3,3] sigmatropic shift)

20
reactant, positions in Å
C 0.3 -3.0 -1.4
C 0.5 -2.1 -0.4
N 0.7 -1.4 0.5
C 0.3 0.0 0.6
C -0.3 0.6 -0.4
C -0.9 1.1 -1.5
C -0.1 1.8 -2.6
C 0.6 0.7 1.9
C -0.2 0.1 3.0
H -0.6 -3.6 -1.4
H 1.0 -3.0 -2.2
H -2.0 1.1 -1.6
H 0.9 1.8 -2.4
H -0.5 2.9 -2.7
H -0.3 1.3 -3.5
H 1.6 0.6 2.1
H 0.4 1.8 1.8
H 0.0 0.5 4.0
H -0.0 -1.0 3.1
H -1.3 0.2 2.9

20
transition state, 22.3 kcal/mol above the reactant
C -0.0 -1.8 -1.6
C 0.5 -1.8 -0.4
N 0.8 -1.3 0.7
C 0.2 0.4 0.8
C -0.3 0.7 -0.3
C -0.7 0.4 -1.6
C 0.0 0.9 -2.8
C 0.6 0.9 2.1
C -0.2 0.2 3.2
H -1.0 -2.3 -1.7
H 0.6 -1.8 -2.4
H -1.7 0.1 -1.7
H 1.1 0.9 -2.6
H -0.3 1.9 -3.0
H -0.1 0.3 -3.6
H 1.6 0.7 2.3
H 0.4 2.0 2.2
H 0.1 0.5 4.2
H -0.1 -0.9 3.2
H -1.3 0.4 3.1

20
product, -31.4 kcal/mol relative to the reactant
C -0.3 -1.7 -1.4
C 0.9 -2.2 -0.8
N 1.9 -2.6 -0.3
C -0.2 1.0 0.8
C -0.2 0.5 -0.3
C -0.3 -0.2 -1.6
C 0.9 0.2 -2.5
C -0.1 1.6 2.1
C -0.8 0.8 3.1
H -1.1 -2.0 -0.8
H -0.4 -2.2 -2.4
H -1.2 0.1 -2.1
H 1.9 -0.0 -2.0
H 0.9 1.3 -2.7
H 0.9 -0.3 -3.5
H 1.0 1.7 2.4
H -0.5 2.6 2.0
H -0.8 1.3 4.1
H -0.5 -0.2 3.2
H -1.9 0.8 2.9

Bond lengths, start to saddle to product (Å; atoms in order): N3–C4 1.44, 1.78, 4.31; C1–C6 4.26, 2.23, 1.54